Calculated reaction energies (electronic energies, gas phase; reactants and products apart; closed-shell steps only; from a machine-learned potential, ±0.02 eV)

reaction, reaction energy (eV)
N#CC(Cl)(C#N)C=N >> C#N.N#CC(Cl)=C=N  0.96
N#CC(Cl)(C#N)C=N >> N#CC(Cl)C#N.[C-]#[NH+]  0.90
N#CC(Cl)(C#N)C=N >> N#CC1(C=N)N=C1Cl  1.04
N#CC(Cl)(C#N)C=N >> Cl.N#CC1(C#N)C=N1  1.24
N#CC(Cl)(C#N)C=N >> N#CC1(Cl)C=NC1=N  0.55
CC12NC1=C2F.COCC(S)Br >> COC[C@](S)(Br)[C@H]1NC(C)=C1F  -3.29
C/C=C/CCO.CCSC1=NC1 >> CCS[C@H]1CN1[C@H](C)/C=C/CO  -0.77
CN1CO[C@H](Br)C[C@]1(N)CO >> CNCOC(Br)CC(=N)CO  0.55
CN1CO[C@H](Br)C[C@]1(N)CO >> CC(Br)OCN(C)C(=N)CO  0.10
C=C=C(N)C(C)Cl >> C=C=C(N)C=C.Cl  0.81
C=C=C(N)C(C)Cl >> C#C/C(N)=C\C.Cl  0.77
C=C=C(N)C(C)Cl >> C=CC(=N)C(C)Cl  -0.66
C=C=C(N)C(C)Cl >> C=CCl.CC#CN  1.35
C=C=C(N)C(C)Cl >> C#CC(=N)C(C)Cl.[H][H]  1.51
F[C@]12C[C@@]1(Cl)SCN2 >> C=C1SCNC1(F)Cl  -0.76
F[C@]12C[C@@]1(Cl)SCN2 >> C=N[C@@]1(F)C[C@]1(S)Cl  0.55
F[C@]12C[C@@]1(Cl)SCN2 >> Cl.FC12C=C1SCN2  2.01
F[C@]12C[C@@]1(Cl)SCN2 >> FC1=NCSC(Cl)C1  -1.19
F[C@]12C[C@@]1(Cl)SCN2 >> CC1(Cl)SCN=C1F  -1.12